Easiest reactions found, calculated (electronic energies, gas phase; products apart; closed-shell steps only; machine-learned potential)

reactant: NNC=C1CC1
product: N/N=C/C1CC1
barrier: 55 ± 1 kcal/mol
reaction energy: -20 ± 1 kcal/mol

reactant: C#C/C=C(/O)SSCC
product: C#CCC(O)=S.CC=S
barrier: 42 ± 1 kcal/mol
reaction energy: 21 ± 1 kcal/mol

reactant: C#C/C=C(/O)SSCC
product: CCSC=C=CC(O)=S
barrier: 45 ± 1 kcal/mol
reaction energy: -8 ± 1 kcal/mol

reactant: C#C/C=C(/O)SSCC
product: C#CCC(=O)SSCC
barrier: 56 ± 1 kcal/mol
reaction energy: -9 ± 1 kcal/mol

reactant: C#C/C=C(/O)SSCC
product: C#CC(SCC)C(O)=S
barrier: 59 ± 2 kcal/mol
reaction energy: 3 ± 1 kcal/mol

reactant: C#C/C=C(/O)SSCC
product: C#C/C=C(/O)S.CC=S
barrier: 60 ± 2 kcal/mol
reaction energy: 30 ± 1 kcal/mol

reactant: C#C/C=C(/O)SSCC
product: C#CC=C=O.CCSS
barrier: 61 ± 1 kcal/mol
reaction energy: 22 ± 1 kcal/mol